Calculated reactions, lowest barriers found (gas phase, no zero-point energy; machine-learned potential, ±0.8 kcal/mol)

{
  "reactant": "CC[C@H]1CO[C@](N)(/C=N/N)C1",
  "reactions_kcal_mol": [
    {
      "product": "CCC(CO)CC(=N)/C=N/N",
      "reaction_energy": 5,
      "barrier": 50
    },
    {
      "product": "CCC(C)COC(=N)/C=N/N",
      "reaction_energy": 2,
      "barrier": 100
    }
  ]
}